Calculated reaction energies (electronic energies, gas phase; relative to separate molecules; ±0.8 kcal/mol)

{
  "reactant": "CSC=C=O.Nc1ccccc1",
  "reactions_kcal_mol": [
    {
      "product": "CSCC(=O)C1C=CC=CC1=N",
      "reaction_energy": -1,
      "type": "addition"
    },
    {
      "product": "CS[C@@H]1C(=O)[C@H]2C=C[C@@H]1C=C2N",
      "reaction_energy": -4,
      "type": "[4+2] cycloaddition"
    },
    {
      "product": "CS[C@@H](C=O)[C@H]1C=CC=CC1=N",
      "reaction_energy": 6,
      "type": "addition"
    },
    {
      "product": "NC1=CC(CSC=C=O)C=CC1",
      "reaction_energy": 9,
      "type": "addition"
    },
    {
      "product": "CS/C=C(/O)C1C=C=CC=C1N",
      "reaction_energy": 54,
      "type": "addition"
    }
  ]
}